Easiest computed reactions found for CC(=O)OCC=O, by partner (gas phase, no zero-point energy; reactants and products apart)

- furan → CC(=O)OC[C@@H]1O[C@@H]2C=C[C@H]1O2 (barrier 24.7 ± 0.5 kcal/mol, reaction energy 1.6 ± 0.5 kcal/mol)
- boron trifluoride → CC(=O)F.O=CCOB(F)F (barrier 26.5 ± 0.8 kcal/mol, reaction energy 10.0 ± 0.8 kcal/mol)
- water → CC(=O)OCC(O)O (barrier 30.8 ± 0.3 kcal/mol, reaction energy -13.4 ± 0.3 kcal/mol)
- hydroxylamine → CC(=O)OCC(O)ON (barrier 34.6 ± 0.6 kcal/mol, reaction energy -16.0 ± 0.6 kcal/mol)
- 2-methoxybutadiene → C=C=C(CC(C)(O)OCC=O)OC (barrier 53.1 ± 0.5 kcal/mol, reaction energy 18.9 ± 0.6 kcal/mol)